Calculated barriers (gas phase, no zero-point energy; relative to separate molecules)

{
 "reactant": "N=C1CCC=NC1(N)Br",
 "reactions_kj_mol": [
  {
   "product": "Br.N=C1CC=CN=C1N",
   "barrier": 81,
   "error": 3,
   "type": "loss of hydrogen bromide"
  },
  {
   "product": "N=C1CCC=NC1=[NH2+].[Br-]",
   "barrier": 84,
   "error": 3,
   "type": "dissociation"
  },
  {
   "product": "N#CCC/C=N\\[C-]([NH3+])Br",
   "barrier": 247,
   "error": 3
  },
  {
   "product": "NC1=NC=CCC1(N)Br",
   "barrier": 262,
   "error": 3
  },
  {
   "product": "N=C1CCC(N)N=C1Br",
   "barrier": 271,
   "error": 3,
   "type": "[1,3] shift of a group"
  }
 ]
}

{
 "reactant": "C[C@@H](O)O[Si@@H](C)C1=[S+][BH2-]1",
 "reactions_kj_mol": [
  {
   "product": "CC1O[SiH](C)C2([BH2-][SH+]2)O1",
   "barrier": 100,
   "error": 3
  },
  {
   "product": "C[C@@H](O)O[Si@@H](C)[C@@H]1BS1",
   "barrier": 111,
   "error": 3,
   "type": "[1,2] hydrogen shift"
  },
  {
   "product": "CC=O.C[SiH](O)C1=[S+][BH2-]1",
   "barrier": 128,
   "error": 3,
   "type": "loss of acetaldehyde"
  },
  {
   "product": "B/C(S)=[Si](/C)OC(C)O",
   "barrier": 218,
   "error": 9
  },
  {
   "product": "B[C@](C)(O)O[Si@@H](C)C=S",
   "barrier": 229,
   "error": 3
  },
  {
   "product": "C=CO.C[SiH](O)C1=[S+][BH2-]1",
   "barrier": 251,
   "error": 3
  }
 ]
}

{
 "reactant": "Cc1oc(=O)sc1O.O=C(Br)C(O)F",
 "reactions_kj_mol": [
  {
   "product": "C[C@@]1([C@](O)(Br)[C@H](O)F)OC(=O)SC1=O",
   "barrier": 54,
   "error": 4,
   "type": "addition"
  },
  {
   "product": "C[C@@]1([C@@](O)(Br)[C@@H](O)F)OC(=O)SC1=O",
   "barrier": 61,
   "error": 4,
   "type": "addition"
  },
  {
   "product": "C[C@@]1(O[C@@H](Br)[C@H](O)F)OC(=O)SC1=O",
   "barrier": 143,
   "error": 4,
   "type": "addition"
  },
  {
   "product": "C[C@@]1(O[C@H](F)C(=O)Br)OC(=O)S[C@H]1O",
   "barrier": 194,
   "error": 4,
   "type": "addition"
  }
 ]
}

{
 "reactant": "CB(C)C(C)(C)C(C)O",
 "reactions_kj_mol": [
  {
   "product": "C=C(C)C(C)O.CBC",
   "barrier": 154,
   "error": 3
  },
  {
   "product": "CB(C)C(C)C.CC=O",
   "barrier": 352,
   "error": 3,
   "type": "loss of acetaldehyde"
  },
  {
   "product": "C.CB(C)C(C)(C)C=O",
   "barrier": 364,
   "error": 3,
   "type": "loss of methane"
  }
 ]
}

{
 "reactant": "C=C(CC(=S)OC)OS",
 "reactions_kj_mol": [
  {
   "product": "C=C1CC(S)(OC)SO1",
   "barrier": 137,
   "error": 3
  },
  {
   "product": "COC(=S)C/C(C)=[O+]/[S-]",
   "barrier": 162,
   "error": 3,
   "type": "[1,4] hydrogen shift"
  },
  {
   "product": "C=C(/C=C(\\S)OC)OS",
   "barrier": 266,
   "error": 3,
   "type": "[1,3] hydrogen shift"
  },
  {
   "product": "C#CCC(=S)OC.OS",
   "barrier": 326,
   "error": 3
  },
  {
   "product": "C=C(CC=S)OS.C=O",
   "barrier": 351,
   "error": 3,
   "type": "loss of formaldehyde"
  }
 ]
}

{
 "reactant": "C/C=C/SSC.ClC=C(Cl)Cl",
 "reactions_kj_mol": [
  {
   "product": "C=C[C@@H](SSC)[C@@H](Cl)C(Cl)Cl",
   "barrier": 156,
   "error": 3,
   "type": "addition"
  },
  {
   "product": "C=C[C@@H](SSC)[C@H](Cl)C(Cl)Cl",
   "barrier": 160,
   "error": 3,
   "type": "addition"
  },
  {
   "product": "C=CC(SSC)C(Cl)(Cl)CCl",
   "barrier": 165,
   "error": 3,
   "type": "addition"
  }
 ]
}

{
 "reactant": "C#COC(C)=S.ClC1(Br)C=NC1",
 "reactions_kj_mol": [
  {
   "product": "CC(=S)O/C=C/[C@@H]1N=C[C@]1(Cl)Br",
   "barrier": 149,
   "error": 4,
   "type": "addition"
  },
  {
   "product": "C#CO[C@@](C)(S)[C@H]1N=C[C@]1(Cl)Br",
   "barrier": 157,
   "error": 4,
   "type": "addition"
  },
  {
   "product": "C#CO[C@@](C)(S)[C@@H]1N=C[C@]1(Cl)Br",
   "barrier": 164,
   "error": 4,
   "type": "addition"
  }
 ]
}

{
 "reactant": "CCBOC.ClC[C@H]1[C@H]2C[C@@H]12",
 "reactions_kj_mol": [
  {
   "product": "CC[BH-]1C(C/C=C\\CCl)[O+]1C",
   "barrier": 107,
   "error": 3
  },
  {
   "product": "CCB(OC)C(CCl)C1CC1",
   "barrier": 199,
   "error": 3
  }
 ]
}

{
 "reactant": "C=C1CN(O)C1.C=C1OCS1",
 "reactions_kj_mol": [
  {
   "product": "C=C1CN(OC2(C)OCS2)C1",
   "barrier": 170,
   "error": 3,
   "type": "addition"
  }
 ]
}

{
 "reactant": "CC(=S)SN=O.OCC(S)CO",
 "reactions_kj_mol": [
  {
   "product": "CC(=S)S.O=NSC(CO)CO",
   "barrier": 103,
   "error": 4
  },
  {
   "product": "CC(=S)SN(O)SC(CO)CO",
   "barrier": 177,
   "error": 9,
   "type": "addition"
  },
  {
   "product": "CC(=S)S.O=NC(S)(CO)CO",
   "barrier": 211,
   "error": 4
  },
  {
   "product": "CC(=S)SN(O)OCC(S)CO",
   "barrier": 217,
   "error": 4,
   "type": "addition"
  }
 ]
}

{
 "reactant": "NC#CN=C=O.[C-]#[N+]COC=N",
 "reactions_kj_mol": [
  {
   "product": "[C-]#[N+]COC(=N)C(=O)/N=C/[C]N",
   "barrier": 188,
   "error": 4,
   "type": "addition"
  }
 ]
}

{
 "reactant": "COC1OC=CCO1",
 "reactions_kj_mol": [
  {
   "product": "C=CC=O.COC=O",
   "barrier": 123,
   "error": 1,
   "type": "retro-[4+2] cycloaddition"
  },
  {
   "product": "COC/C=C\\OC=O",
   "barrier": 281,
   "error": 1
  },
  {
   "product": "CO/C=C\\COC=O",
   "barrier": 310,
   "error": 1
  },
  {
   "product": "CO[C@]12OC[C@H]1CO2",
   "barrier": 349,
   "error": 2
  }
 ]
}